Calculated reactions, lowest barriers found (gas phase, electronic energies; reactants and products apart; ±0.6 kcal/mol)

From CC(N)=C=C=CCN

| product | barrier (kcal/mol) | reaction energy (kcal/mol) | kind |
|---|---|---|---|
| C#C/C=C(/C)N.C=N | 46 | 11 |  |
| CC(=N)C=C=CCN | 50 | -11 | [1,3] hydrogen shift |


From C#CC(O)CCl.CCC(=N)S

| product | barrier (kcal/mol) | reaction energy (kcal/mol) | kind |
|---|---|---|---|
| CCC(=S)N/C=C/C(O)CCl | 25 | -47 | addition |


From C=C(C#CC)OC(=N)Cl

| product | barrier (kcal/mol) | reaction energy (kcal/mol) | kind |
|---|---|---|---|
| C=C=C=C(C)NC(=O)Cl | 31 | -16 | [3,3] sigmatropic shift |
| CC#CC(C)=O.N#CCl | 43 | 5 |  |
| C=C(C#CC)OC#N.Cl | 46 | 17 | loss of hydrogen chloride |
| C#CC#CC.NC(=O)Cl | 47 | 6 |  |


From C=C=C(Cl)CO.F[C@@H]1S[C@H]2P[C@@H]12

| product | barrier (kcal/mol) | reaction energy (kcal/mol) | kind |
|---|---|---|---|
| C=C([C@@H](Cl)CO)P1[C@H]2[C@H](F)S[C@H]21 | 38 | -40 | addition |